Calculated reactions, lowest barriers found (electronic energies, gas phase; relative to separate molecules; products apart, ions in contact; closed-shell steps only; from a machine-learned potential)

From CC[C@H](CO)[C@@H]1CON1
→ C=O.CCC(C=N)CO: barrier 39.7 ± 2.1 kcal/mol, ΔE -29.6 ± 0.6 kcal/mol  (retro-[2+2] cycloaddition)


From C#CCC(=C=CC)C(C)C
→ C#CCC#CCC.C=CC: barrier 60.9 ± 0.4 kcal/mol, ΔE +27.7 ± 0.4 kcal/mol  (loss of propene)


From NC(O)CNO
→ N.O=CCNO: barrier 38.1 ± 0.4 kcal/mol, ΔE +14.0 ± 0.4 kcal/mol  (loss of ammonia)
→ N=CCNO.O: barrier 57.1 ± 0.4 kcal/mol, ΔE +15.4 ± 0.4 kcal/mol  (loss of water)
→ N/C=C\NO.O: barrier 58.9 ± 0.4 kcal/mol, ΔE +17.1 ± 0.4 kcal/mol  (loss of water)
→ N=CC(N)O.O: barrier 62.4 ± 0.4 kcal/mol, ΔE -21.7 ± 0.4 kcal/mol  (loss of water)
→ NC(O)NCO: barrier 85.5 ± 2.1 kcal/mol, ΔE -34.7 ± 0.4 kcal/mol


From C=C[C@H](C)[C@H](O)[C@@H](C)O
→ C[C@@H]1[C@H](O)[C@@H](C)O[C@H]1C: barrier 54.2 ± 0.4 kcal/mol, ΔE -13.4 ± 0.4 kcal/mol
→ C=CC(C)/C(O)=C/C.O: barrier 74.0 ± 0.4 kcal/mol, ΔE +8.6 ± 0.4 kcal/mol  (loss of water)
→ C=CCC.CC(O)C=O: barrier 87.0 ± 0.4 kcal/mol, ΔE +13.8 ± 0.4 kcal/mol
→ C=CC(C)CO.CC=O: barrier 94.2 ± 0.4 kcal/mol, ΔE +15.2 ± 0.4 kcal/mol  (loss of acetaldehyde)


From CNOC(C)=C=COC
→ C=N.CO/C=C\C(C)=O: barrier 29.4 ± 0.7 kcal/mol, ΔE -46.8 ± 0.6 kcal/mol
→ CC#CCOC.CN=O: barrier 45.6 ± 0.7 kcal/mol, ΔE +19.8 ± 0.6 kcal/mol
→ C#CC(C)ONC.C=O: barrier 55.3 ± 0.7 kcal/mol, ΔE +13.5 ± 0.6 kcal/mol  (loss of formaldehyde)
→ C#CC(=C)ONC.CO: barrier 65.5 ± 0.6 kcal/mol, ΔE +18.1 ± 0.6 kcal/mol  (loss of methanol)


From CCC(=S)OC1(C#N)CCO1
→ CCC(=O)SCCC(=O)C#N: barrier 54.5 ± 0.8 kcal/mol, ΔE -31.1 ± 0.8 kcal/mol
→ C=C.CCC(=S)OC(=O)C#N: barrier 59.6 ± 0.8 kcal/mol, ΔE +7.4 ± 0.8 kcal/mol  (retro-[2+2] cycloaddition)
→ C=C(C#N)OC(=S)CC.C=O: barrier 65.5 ± 2.1 kcal/mol, ΔE +13.6 ± 0.8 kcal/mol  (retro-[2+2] cycloaddition)
→ CCC(=S)OC(=C=N)CC=O: barrier 88.8 ± 0.8 kcal/mol, ΔE +10.7 ± 0.8 kcal/mol
→ CCC(=S)O/C(C#N)=C\CO: barrier 95.2 ± 0.8 kcal/mol, ΔE -7.2 ± 0.8 kcal/mol


From NNC1=NOO1.NSC1=CCN1
→ NNC(=O)N1O[C@H]2CN[C@]21SN: barrier 9.3 ± 0.9 kcal/mol, ΔE -94.4 ± 0.8 kcal/mol


From O=C1COC(=S)O1
→ O=C1CO1.O=C=S: barrier 47.9 ± 0.5 kcal/mol, ΔE +18.3 ± 0.5 kcal/mol
→ C=O.O=C=S.[C-]#[O+]: barrier 51.6 ± 0.5 kcal/mol, ΔE +9.3 ± 0.5 kcal/mol
→ O=C1COC(=O)S1: barrier 62.2 ± 0.5 kcal/mol, ΔE -11.6 ± 0.5 kcal/mol  ([1,3] shift of a group)
→ C=C=O.O=C1OS1: barrier 70.3 ± 0.5 kcal/mol, ΔE +59.7 ± 0.5 kcal/mol  (loss of ketene)
→ Oc1coc(=S)o1: barrier 85.5 ± 0.5 kcal/mol, ΔE +21.5 ± 0.5 kcal/mol  ([1,3] hydrogen shift)


From CC1C=C(NO)C1
→ C=C(/C=C/C)NO: barrier 33.8 ± 0.5 kcal/mol, ΔE -9.9 ± 0.5 kcal/mol  (ring opening)
→ CC1CC(=[NH+][O-])C1: barrier 35.5 ± 0.5 kcal/mol, ΔE -2.4 ± 0.5 kcal/mol  ([1,4] hydrogen shift)
→ C=C(/C=C\C)NO: barrier 39.6 ± 0.5 kcal/mol, ΔE -7.2 ± 0.5 kcal/mol  (ring opening)
→ C[C@H]1C[C@@]2(O)N[C@@H]12: barrier 54.4 ± 2.1 kcal/mol, ΔE -21.6 ± 0.5 kcal/mol
→ CC1CC(=NO)C1: barrier 70.0 ± 0.5 kcal/mol, ΔE -15.4 ± 0.5 kcal/mol  ([1,3] hydrogen shift)


From C=C=C(C)O/C=N/O
→ CC#CCN(O)C=O: barrier 32.4 ± 0.6 kcal/mol, ΔE -15.7 ± 0.6 kcal/mol  ([3,3] sigmatropic shift)
→ C=C=C(C)N(O)C=O: barrier 49.9 ± 0.6 kcal/mol, ΔE -15.7 ± 0.6 kcal/mol  ([1,3] shift of a group)
→ C=C=C=C.O=CNO: barrier 52.8 ± 0.6 kcal/mol, ΔE +16.0 ± 0.6 kcal/mol


From C#C[C@H](C)[C@H]1CN1C
→ CC1[C-]=C[N+]2(C)CC12: barrier 34.9 ± 0.6 kcal/mol, ΔE +33.9 ± 0.6 kcal/mol  (ring closure (ring of 5))
→ C#C/C(C)=C/CNC: barrier 62.0 ± 0.6 kcal/mol, ΔE -10.1 ± 0.6 kcal/mol
→ C#CC(C)CCN=C: barrier 67.0 ± 2.1 kcal/mol, ΔE -14.4 ± 0.6 kcal/mol
→ C#C[C@H](C)[C@@H](C)N=C: barrier 67.6 ± 2.1 kcal/mol, ΔE -15.4 ± 0.6 kcal/mol
→ C=C=CC.CN1C=C1: barrier 83.4 ± 0.6 kcal/mol, ΔE +65.5 ± 0.6 kcal/mol


From C=CP(CO)C(C)(N)CC
→ C/C=P/C(C)(N)CC.C=O: barrier 39.0 ± 0.7 kcal/mol, ΔE +17.9 ± 0.7 kcal/mol  (loss of formaldehyde)
→ CC[C@](C)(N)P1CO[C@@H]1C: barrier 67.1 ± 0.7 kcal/mol, ΔE +2.2 ± 0.7 kcal/mol
→ C/C=C(\C)[NH3+].C=C[P-]CO: barrier 69.6 ± 0.7 kcal/mol, ΔE +49.1 ± 0.7 kcal/mol
→ CC[C@]1(C)N[C@H](C)P1CO: barrier 70.5 ± 0.7 kcal/mol, ΔE -2.7 ± 0.7 kcal/mol
→ C=CP(=C)(O)C(C)(N)CC: barrier 71.1 ± 0.7 kcal/mol, ΔE -6.4 ± 0.7 kcal/mol  ([1,2] shift of a group)